Calculated start, saddle point and product (gas phase, electronic energies; ±0.6 kcal/mol)

NCCOC(S)C=O → NCCO.O=CC=S

17
reactant, positions in Å
N -1.46 1.27 0.32
C -0.18 1.96 0.26
C 0.81 1.09 -0.48
O 0.90 -0.17 0.19
C 0.31 -1.24 -0.46
S 1.49 -2.27 -1.41
C -0.44 -2.12 0.53
O -0.63 -1.82 1.67
H -1.41 0.54 1.02
H -2.19 1.91 0.62
H -0.30 2.89 -0.30
H 0.23 2.21 1.24
H 0.49 0.94 -1.51
H 1.81 1.53 -0.48
H -0.42 -0.92 -1.21
H 2.22 -2.63 -0.34
H -0.82 -3.05 0.09

17
transition state, 36.5 kcal/mol above the reactant
N -1.32 1.19 0.37
C 0.02 1.77 0.39
C 0.95 0.97 -0.49
O 1.02 -0.40 0.00
C 0.12 -1.42 -0.64
S 1.38 -2.51 -1.28
C -0.72 -2.08 0.43
O -0.84 -1.66 1.55
H -1.38 0.44 1.04
H -2.00 1.89 0.64
H -0.01 2.78 -0.02
H 0.45 1.83 1.40
H 0.60 0.94 -1.52
H 1.97 1.35 -0.44
H -0.50 -0.91 -1.37
H 1.86 -1.07 -0.43
H -1.20 -3.01 0.09

17
product, 9.2 kcal/mol relative to the reactant
N -1.19 1.14 0.01
C 0.05 1.91 0.17
C 1.22 1.12 -0.36
O 1.41 -0.11 0.33
C -0.50 -2.04 -0.95
S 0.14 -3.02 -2.06
C -0.52 -2.43 0.49
O -1.11 -1.78 1.33
H -1.19 0.34 0.63
H -1.98 1.71 0.27
H -0.04 2.83 -0.41
H 0.26 2.19 1.21
H 1.04 0.84 -1.40
H 2.13 1.73 -0.33
H -0.95 -1.07 -1.19
H 1.61 0.10 1.25
H 0.01 -3.36 0.73

Changing bonds at start, saddle and product (Å; atoms numbered as listed): O4-C5 1.38, 1.51, 3.00; S6-H16 1.34, 1.74, 4.77; O4-H16 2.84, 1.15, 0.96


CSC1=CO/C(=N/O)CC1 → C=C(C=O)SC.C=C=NO (retro-[4+2] cycloaddition)

19
reactant, positions in Å
C -0.78 -3.11 1.01
S 0.73 -2.24 1.48
C 0.41 -0.66 0.77
C 0.36 0.39 1.59
O 0.18 1.69 1.19
C 0.09 1.93 -0.15
N -0.50 3.02 -0.44
O -0.48 3.25 -1.83
C 0.73 0.94 -1.08
C 0.30 -0.48 -0.71
H -1.65 -2.63 1.47
H -0.90 -3.14 -0.07
H -0.69 -4.12 1.39
H 0.45 0.33 2.66
H -0.97 4.07 -1.89
H 0.47 1.20 -2.10
H 1.81 1.03 -0.96
H 0.93 -1.20 -1.22
H -0.73 -0.66 -1.04

19
transition state, 74.8 kcal/mol above the reactant
C -0.45 -3.41 1.11
S 0.73 -2.06 1.34
C -0.22 -0.71 0.74
C -0.37 0.44 1.57
O -0.76 1.52 1.08
C 0.42 2.06 -0.81
N 0.14 3.25 -0.67
O 0.88 4.09 -1.55
C 0.79 0.84 -1.28
C -0.51 -0.53 -0.61
H -1.35 -3.23 1.70
H -0.72 -3.52 0.06
H 0.04 -4.32 1.45
H -0.04 0.39 2.61
H 0.56 4.96 -1.29
H 0.56 0.66 -2.32
H 1.72 0.42 -0.92
H -0.29 -1.34 -1.30
H -1.36 0.09 -0.85

19
product, 45.5 kcal/mol relative to the reactant
C -0.55 -3.25 0.18
S 0.00 -1.78 1.04
C -1.17 -0.60 0.48
C -1.00 0.73 1.15
O -1.74 1.66 0.95
C 1.81 1.97 -0.40
N 1.50 3.11 -0.04
O 2.22 4.13 -0.71
C 2.02 0.70 -0.65
C -2.14 -0.78 -0.42
H -1.57 -3.51 0.48
H -0.50 -3.12 -0.90
H 0.13 -4.05 0.47
H -0.15 0.81 1.84
H 1.82 4.92 -0.34
H 1.45 0.20 -1.42
H 2.76 0.15 -0.09
H -2.32 -1.72 -0.92
H -2.79 0.06 -0.64

Changing bonds at start, saddle and product (Å; atoms numbered as listed): O5-C6 1.37, 2.29, 3.81; C9-C10 1.53, 2.00, 4.42